Calculated barriers (gas phase, no zero-point energy; relative to separate molecules; from a machine-learned potential, ±1.2 kJ/mol)

F[SiH2:1]Cl.[ClH:2] → F[SiH:1](Cl)[Cl:2].[H:3][H:4] (exchange): broken Si1–H3, Cl2–H4; formed Si1–Cl2, H3–H4; barrier 152 kJ/mol

Cl[SiH2:1][F:2].[ClH:3] → Cl[SiH2:1][Cl:3].[FH:2] (exchange): broken Si1–F2, Cl3–H4; formed Si1–Cl3, F2–H4; barrier 156 kJ/mol

Cl[SiH3:1].[ClH:2] → Cl[SiH2:1][Cl:2].[H:3][H:4] (exchange): broken Si1–H3, Cl2–H4; formed Si1–Cl2, H3–H4; barrier 140 kJ/mol

Cl[SiH2:1][Br:2].[ClH:3] → Cl[SiH2:1][Cl:3].[BrH:2] (exchange): broken Si1–Br2, Cl3–H4; formed Si1–Cl3, Br2–H4; barrier 144 kJ/mol

Cl[SiH2:1]Br.[ClH:2] → Cl[SiH:1](Br)[Cl:2].[H:3][H:4] (exchange): broken Si1–H3, Cl2–H4; formed Si1–Cl2, H3–H4; barrier 161 kJ/mol

Br[SiH2:1][Cl:2].[ClH:3] → Br[SiH3:1].[Cl:2][Cl:3] (exchange): broken Si1–Cl2, Cl3–H4; formed Si1–H4, Cl2–Cl3; barrier 499 kJ/mol